Calculated reactions (electronic energies, gas phase; relative to separate molecules; closed-shell steps only; machine-learned potential)

Start: C=CN(C#CC)N(C)C
1. C=CN=C=CC.C=NC; activation energy 38 ± 1 kcal/mol
2. C=NC.CC#C/N=C\C; activation energy 44 ± 1 kcal/mol
3. C=[C-]N(C#CC)[NH+](C)C; activation energy 64 ± 1 kcal/mol  ([1,3] hydrogen shift)
4. C=C=C=NC=C.CNC; activation energy 64 ± 1 kcal/mol  (loss of dimethylamine)
5. C=CN(C#C[CH2-])[NH+](C)C; activation energy 64 ± 1 kcal/mol  ([1,5] hydrogen shift)
6. C#C.CC=C=NN(C)C; activation energy 66 ± 1 kcal/mol  (loss of acetylene)

---

Start: CPOCF.NCOC(=O)Cl
1. CP(OCF)OC(Cl)OCN; activation energy 55 ± 1 kcal/mol  (addition)
2. Cl.NCOC(=O)CPOCF; activation energy 69 ± 1 kcal/mol

---

Start: FC(Cl)/C=C1/CN1
1. Cl.F/C=C/C1=NC1; activation energy 25 ± 1 kcal/mol  (loss of hydrogen chloride)
2. N=C1C[C@@H]1[C@H](F)Cl; activation energy 38 ± 2 kcal/mol  ([1,3] shift of a group)
3. Cl/C=C/C1=NC1.F; activation energy 39 ± 1 kcal/mol  (loss of hydrogen fluoride)
4. Cl/C=C\C1=NC1.F; activation energy 46 ± 1 kcal/mol  (loss of hydrogen fluoride)
5. CN=C=CC(F)Cl; activation energy 53 ± 1 kcal/mol
6. F[C@@H](Cl)[C@@H]1[C@H]2CN12; activation energy 71 ± 1 kcal/mol

---

Start: CN=C=C(N)C=O
1. C/N=C/C(N)=C=O; activation energy 42 ± 1 kcal/mol  ([1,3] hydrogen shift)
2. C/N=C/C(=N)C=O; activation energy 62 ± 1 kcal/mol  ([1,3] hydrogen shift)
3. C=N/C=C(/N)C=O; activation energy 71 ± 1 kcal/mol  ([1,3] hydrogen shift)
4. C=N[C]C(=N)CO; activation energy 81 ± 1 kcal/mol

---

Start: N#CCC(O)(O)Br
1. Br.N#CCC(=O)O; activation energy 23 ± 1 kcal/mol  (loss of hydrogen bromide)
2. N#CCC(=O)Br.O; activation energy 45 ± 1 kcal/mol  (loss of water)
3. C=C=N.O=C(O)Br; activation energy 52 ± 1 kcal/mol

---

Start: CC1=C(CS)N1.PC1C=CC1
1. C[C@@]1([C@H]2C[C@H](P)C2)N=C1CS; activation energy 10 ± 1 kcal/mol  (addition)
2. CC1=N[C@@]1(CS)[C@H]1C[C@@H](P)C1; activation energy 11 ± 1 kcal/mol  (addition)
3. CC1=N[C@@]1(CS)[C@H]1C[C@H](P)C1; activation energy 12 ± 1 kcal/mol  (addition)
4. C[C@@]1([C@H]2C=C(P)C2)N[C@H]1CS; activation energy 18 ± 1 kcal/mol  (addition)
5. C=C1N[C@@]1(CS)[C@H]1CC[C@H]1P; activation energy 23 ± 1 kcal/mol  (addition)

---

Start: S=C1CSCC=N1
1. C=CN=C=S.C=S; activation energy 41 ± 1 kcal/mol  (retro-[4+2] cycloaddition)
2. SC1=NC=CSC1; activation energy 51 ± 1 kcal/mol  ([1,5] hydrogen shift)
3. C1SCC2N=C1S2; activation energy 52 ± 1 kcal/mol  (ring closure (ring of 4))
4. C1CSC2SC2=N1; activation energy 60 ± 1 kcal/mol

---

Start: CS[C@@]12C[C@@H]1N2C
1. C=C/C(=N/C)SC; activation energy 25 ± 1 kcal/mol
2. CSC12[CH-]C1[NH+]2C; activation energy 64 ± 1 kcal/mol  (hydrogen shift)
3. C=NC1(SC)CC1; activation energy 79 ± 1 kcal/mol

---

Start: NC1=C(S)C(Br)(Br)C(F)S1
1. Br.[NH2+]=C1SC(F)C(Br)=C1[S-]; activation energy 15 ± 1 kcal/mol  (loss of hydrogen bromide)
2. N[C@@]1(Br)S[C@@H](F)C(Br)=C1S; activation energy 20 ± 1 kcal/mol  ([1,3] shift of a group)
3. [NH2+]=C1S[C@@H](F)C(Br)(Br)[C@@H]1[S-]; activation energy 38 ± 1 kcal/mol  ([1,2] hydrogen shift)

---

Start: CCCC(C)(C)CNSC
1. CCCC(C)(CN)CSC; activation energy 86 ± 1 kcal/mol
2. C=C.CSNCC(C)(C)C; activation energy 95 ± 2 kcal/mol  (loss of ethylene)

---

Start: C=C(Cl)C[Si-]=[NH2+].S=C1CC=NN1
1. C=C(C)Cl.[NH2+]=[Si-]N1N=CCC1=S; activation energy 14 ± 1 kcal/mol

---

Start: C=C/C=C(/C)C(=C)N
1. CC1=C(N)CCC=C1; activation energy 29 ± 1 kcal/mol  (ring closure (ring of 6))
2. C=C=C/C(C)=C(\C)N; activation energy 41 ± 1 kcal/mol  ([1,5] hydrogen shift)
3. C[C@@]12C=CC[C@]1(N)C2; activation energy 54 ± 2 kcal/mol
4. CC1=CC(C)CC1=N; activation energy 55 ± 1 kcal/mol
5. C=C1NC(C)C=C1C; activation energy 58 ± 1 kcal/mol
6. C=C(N)C(=C)/C=C/C; activation energy 83 ± 1 kcal/mol  ([1,5] hydrogen shift)